Calculated reactions, lowest barriers found (gas phase, no zero-point energy; reactants and products apart; closed-shell steps only; machine-learned potential)

C#CC(O)(O)O.FC1=CN=NC1
  OC(O)(O)C1=CC2(F)C=NN1C2   energy change -146 ± 4 kJ/mol; barrier 75 ± 4 kJ/mol  ([4+2] cycloaddition)
  OC(O)(O)C1=CN2CC1(F)C=N2   energy change -141 ± 4 kJ/mol; barrier 88 ± 4 kJ/mol  ([4+2] cycloaddition)
  OC(O)(O)/C=C/n1cc(F)cn1   energy change -283 ± 4 kJ/mol; barrier 126 ± 4 kJ/mol  (addition)
  OC(O)(O)C#CN1CC(F)C=N1   energy change -90 ± 4 kJ/mol; barrier 203 ± 4 kJ/mol  (addition)

* * *

C=C(S)/N=N/CC
  CCN1CC(S)=N1   energy change 40 ± 2 kJ/mol; barrier 170 ± 2 kJ/mol  (ring closure (ring of 4))
  C=C(S)N/N=C/C   energy change 3 ± 2 kJ/mol; barrier 280 ± 2 kJ/mol  ([1,3] hydrogen shift)
  C/C=N/N=C(/C)S   energy change -65 ± 2 kJ/mol; barrier 360 ± 2 kJ/mol  ([1,5] hydrogen shift)

* * *

[SiH3]CSSCP
  PCS.[SiH3]C=S   energy change 142 ± 2 kJ/mol; barrier 276 ± 2 kJ/mol
  [SiH3]CSCSP   energy change -13 ± 2 kJ/mol; barrier 278 ± 2 kJ/mol
  PC=S.[SiH3]CS   energy change 124 ± 2 kJ/mol; barrier 286 ± 2 kJ/mol

* * *

CC1(O)CCN1C=O
  CC(=O)CC/N=C/O   energy change -17 ± 2 kJ/mol; barrier 97 ± 2 kJ/mol
  CC(=O)CC/N=C\O   energy change -18 ± 2 kJ/mol; barrier 135 ± 2 kJ/mol
  CC(=O)CCNC=O   energy change -72 ± 2 kJ/mol; barrier 197 ± 2 kJ/mol
  C=C(O)CC/N=C/O   energy change 33 ± 2 kJ/mol; barrier 210 ± 2 kJ/mol
  C=C(O)CCNC=O   energy change -22 ± 2 kJ/mol; barrier 227 ± 2 kJ/mol
  C/C(O)=C\C/N=C\O   energy change 48 ± 2 kJ/mol; barrier 228 ± 2 kJ/mol
  C=C.CC(=O)/N=C\O   energy change 46 ± 2 kJ/mol; barrier 238 ± 2 kJ/mol  (loss of ethylene)
  C=C(C)O.C=NC=O   energy change 127 ± 2 kJ/mol; barrier 246 ± 2 kJ/mol  (retro-[2+2] cycloaddition)